Isomers by computed energy, kcal/mol (gas phase, electronic energies; best shapes found; from a machine-learned potential)

isomer,energy
C=CSC=C=NC,0
CN1CC=C1C=S,3 ± 1
CN1CC2SC=C21,26 ± 1

isomer,energy
CC1=NOC(=O)C1=O,0
C=C1NOC(=O)C1=O,14 ± 1
C/C(N=O)=C1\OC1=O,59 ± 1

isomer,energy
CC1=C(C=C=N)CC1,0
C#CCCC(C)=C=N,13 ± 1
CC12CCC1=CC2=N,22 ± 1

isomer,energy
CC1OCN(Br)/C1=N\O,0
CC(Br)/C(N=O)=N/CO,3 ± 2
C/C=C(\N=O)N(Br)CO,23 ± 1

isomer,energy
C=C(F)C(CC)C(Cl)=C=O,0
CC/C=C(/F)CC(Cl)=C=O,1 ± 1
CC[C@H]1[C@H]2[C@H](Cl)[C]O[C@]21F,46 ± 1
CC[C@H]1C[C@@]1(F)OC#CCl,49 ± 1

isomer,energy
CCCC(=O)C=N,0
N=CC1(O)CCC1,12 ± 1
CCCC(O)=C=N,25 ± 1
NC1OC12CCC2,26 ± 1

isomer,energy
CC(=O)/[NH+]=C\N(C)[B-](F)(F)F,0
C/C(O)=N\C=[N+](\C)[B-](F)(F)F,6 ± 1
CC(=O)[N+](C)(C=N)[B-](F)(F)F,17 ± 1

isomer,energy
N[C@]12CC[C@H](C1)[C@](O)([SiH3])O2,0
CC[C@@H]1CC(=N)O[C@@]1(O)[SiH3],0
N[C@]1(O)CC[C@@H](C(=O)[SiH3])C1,1 ± 1
N=C1CCC(C(O)(O)[SiH3])C1,6 ± 1
NC1=CCC(C(O)(O)[SiH3])C1,6 ± 1
NC1=CC(C(O)(O)[SiH3])CC1,7 ± 1

isomer,energy
N[C@]1(S)C[C@H](CS)C=N1,0
N[C@]1([S-])C[C@H](CS)C=[NH+]1,18 ± 1
[NH3+][C@]1([S-])C[C@H](CS)C=N1,20 ± 1

isomer,energy
CC[C@H]1C(C)=NC(=N)C[C@@H]1C,0
CC[C@@H](C(C)=N)[C@@H](C)CC#N,3 ± 1
CCC(/C(C)=N\C#N)C(C)C,10 ± 1